Calculated barriers for different R in [R]CC(=O)F with cyanide (addition) (gas phase, electronic energies; relative to the pair in contact; closed-shell steps only; lowest routes found)

R = 4-cyanophenyl: N#Cc1ccc(CC(=O)F)cc1.[C-]#N → N#CO[C-](F)Cc1ccc(C#N)cc1

R,barrier / kJ/mol,reaction energy / kJ/mol
isopropyl,293 ± 3,218 ± 3
4-cyanophenyl,272 ± 4,204 ± 4
oxiranyl,289 ± 3,215 ± 3
ethyl,290 ± 2,216 ± 3
methyl,282 ± 2,214 ± 2
trifluoromethyl,251 ± 4,177 ± 3
H,282 ± 2,214 ± 2
methoxymethyl,262 ± 3,193 ± 3